Computed activation energies (gas phase, electronic energies)

CN(C)/C=C/C=C=O

| product | barrier (kcal/mol) |
|---|---|
| C[N+](C)=CC=C=C[O-] | 50.8 ± 0.6 |
| CN1CC1/C=C\C=O | 77.0 ± 0.6 |
| [CH2-]/[N+](C)=C/CC=C=O | 80.8 ± 0.6 |
| C#CN(C)C.C#CO | 95.0 ± 0.6 |
| CN(C)/C=C1C=C/1O | 110.6 ± 0.6 |

* * *

C#C/C=C/C=C=O

| product | barrier (kcal/mol) |
|---|---|
| C#CC1C=CC1=O | 30.1 ± 0.3 |